Easiest reactions found, calculated (gas phase, electronic energies; products apart; closed-shell steps only; ±4 kJ/mol)

CC(=O)Nc1cccc(CC#N)c1

| product | reaction energy (kJ/mol) | barrier (kJ/mol) | kind |
|---|---|---|---|
| CC(=O)/N=C1\C=C(CC#N)C=CC1 | 143 | 349 | hydrogen shift |
| C.N#CCc1cccc(N=C=O)c1 | 68 | 353 | loss of methane |


O=C(O)C/C=N/C(=O)Cc1ccc(F)cc1

| product | reaction energy (kJ/mol) | barrier (kJ/mol) | kind |
|---|---|---|---|
| O=C(O)C/C=N/C(=O)/C=C1/C=CC(F)=CC1 | 112 | 406 | hydrogen shift |